Isomers, calculated energies in kJ/mol (gas phase, electronic energies; best shapes found; from a machine-learned potential, ±3 kJ/mol)

isomer,energy
CC1(C)CC(NS)OC1=O,0
COC(=O)C(C)C/C=N/S,73
COC(=O)C(C)C/C=[NH+]\[S-],83
COC(=O)/C(C)=C\CNS,106
COC1=C(C)CC(NS)O1,157
CO/C(O)=C(\C)C/C=N\S,193

isomer,energy
COCCC=[N+](C)C,0
COC(C)C=[N+](C)C,16
CCOCC=[N+](C)C,19
C[N+](C)(C)C1CCO1,35

isomer,energy
O=C(/C=C\O)OCCl,0
O=CCC(=O)OCCl,13
O=C(/C=C/O)OCCl,28
O=C/C=C(/O)OCCl,88

isomer,energy
N#CCOC(=O)CON=O,0
N#CCOC(=O)C[N+](=O)[O-],3
N#CCOC(=O)/C=[N+](/[O-])O,25
C=[N+]([O-])OC(=O)OCC#N,66